Ring opening: 6 computed examples (gas phase, no zero-point energy; from a machine-learned potential)

barrier, reaction energy in kJ/mol
- C=C1OC1(C)N1CC1 → C=C([O-])C(C)=[N+]1CC1: 57 ± 2, 38 ± 2
- CN1CC=NC2=NNC21 → CN1C=C(N=N)N=CC1: 59 ± 3, -69 ± 3
- FC1=C2OCC(O1)P2 → O=C(F)C1=[PH]=CCO1: 64 ± 9, -132 ± 9
- FC12C=C1C=CO2 → O=C/C=C1C=C/1F: 69 ± 2, -40 ± 2
- C[C@@H]1O[C@@]12CC(O)=N2 → C=C(O)/N=C1/OC1C: 149 ± 2, 23 ± 2
- C/C=N/C1C=C(CBr)N1C → C/C=N/C=C\C(CBr)=N/C: 189 ± 3, -70 ± 3